Computed reactions, easiest found (electronic energies, gas phase; reactants and products apart; closed-shell steps only; machine-learned potential)

CO[C@H]1OCNC[C@H]1C

| product | barrier (kJ/mol) | reaction energy (kJ/mol) |
|---|---|---|
| C=NC[C@@H](C)[C@H](O)OC | 232 ± 3 | 35 ± 3 |
| [CH]NC[C@@H](C)[C@H](O)OC | 272 ± 3 | 186 ± 3 |
| CO/C=C(/C)CNCO | 333 ± 3 | 76 ± 3 |
| COCC(C)CNC=O | 349 ± 3 | -33 ± 3 |
| C.CC1CNCOC1=O | 447 ± 3 | -45 ± 3 |

C#N.CP(C)C1CO1

| product | barrier (kJ/mol) | reaction energy (kJ/mol) |
|---|---|---|
| CP(C)C(O)CC#N | 243 ± 2 | -173 ± 2 |

COC[C@H]1O[C@H]1C(=O)O

| product | barrier (kJ/mol) | reaction energy (kJ/mol) |
|---|---|---|
| COCC(=O)CC(=O)O | 251 ± 8 | -115 ± 2 |

C=C1CC1(O)F.N=CON=C=S

| product | barrier (kJ/mol) | reaction energy (kJ/mol) |
|---|---|---|
| C=C1CC1=O.F.N=CON=C=S | 104 ± 4 | 63 ± 4 |